Calculated reaction energies (electronic energies, gas phase; products apart; ±0.03 eV)

product, reaction energy (eV)

Reactions of COC(N)=C=C(S)OCO
C=O.CO/C(N)=C\C(=O)S	-0.65
CO/C(N)=C\C(=S)OCO	-1.09
CO.NC#CC(=S)OCO	0.66
COC(N)=C=C=S.OCO	-0.05
C/C(C(N)=O)=C(/S)OCO	-2.02
C=O.COC(N)=C=C(O)S	0.78
C=O.NC#CC(S)OCO	1.19